Calculated reaction energies (electronic energies, gas phase; relative to separate molecules; products apart, ions in contact; closed-shell steps only; from a machine-learned potential)

C=C(C)N(C)C(=C)C(C)=O
1. [CH-]=C(C(C)=O)[NH+](C)C(=C)C; ΔE = 60.3 ± 0.7 kcal/mol
2. C=C(O)C(=C)N(C)C(=C)C; ΔE = 11.1 ± 0.7 kcal/mol
3. C.C#CN(C)C(=C)C(C)=O; ΔE = 41.3 ± 0.7 kcal/mol
CC1=C(Br)CO1.CCC(P)N=O
1. CC/C(P)=N/O[C@@]1(C)OC[C@@H]1Br; ΔE = -47.8 ± 0.8 kcal/mol
2. C=C1OC[C@@]1(Br)N(O)[C@@H](P)CC; ΔE = -26.2 ± 0.8 kcal/mol
3. CC[C@@H](P)NO[C@]1(C)OC=C1Br; ΔE = -20.9 ± 0.8 kcal/mol
C=C(N)OC(CC)CON
1. C=C=N.CCC(O)CON; ΔE = 24.0 ± 0.7 kcal/mol
2. [CH-]=C([NH3+])OC(CC)CON; ΔE = 70.9 ± 0.7 kcal/mol
CC(=S)OCl.ClCC1C=N1
1. C=C(OCl)S[C@@H]1N[C@@H]1CCl; ΔE = -16.7 ± 0.7 kcal/mol
2. CC([O-])=S.Cl.ClCC1C#[N+]1; ΔE = 12.3 ± 2.1 kcal/mol
3. CC(S)(OCl)N1C=C1CCl; ΔE = 17.7 ± 0.7 kcal/mol
4. C=C(OCl)SN1CC1CCl; ΔE = -4.9 ± 0.7 kcal/mol
5. C[C@@]1(OCl)SN=C[C@H]1CCl; ΔE = -49.0 ± 0.7 kcal/mol
CN[C@@H](O)[C@@H]1C[C@H]1Br
1. CN.O=C[C@@H]1C[C@H]1Br; ΔE = 12.3 ± 0.6 kcal/mol
2. C/N=C/[C@@H]1C[C@H]1Br.O; ΔE = 8.3 ± 0.6 kcal/mol
3. C=C[C@H](Br)[C@H](O)NC; ΔE = -8.3 ± 0.6 kcal/mol
4. C/N=C\[C@@H]1C[C@H]1Br.O; ΔE = 12.4 ± 0.6 kcal/mol
5. C[NH2+][C@@H](O)[C-]1C[C@H]1Br; ΔE = 57.8 ± 0.6 kcal/mol
6. BrC1CC1.CNC=O; ΔE = -0.6 ± 0.6 kcal/mol
7. Br.CNC(O)C1C=C1; ΔE = 44.6 ± 0.6 kcal/mol
CCCC/C(C)=C/SC
1. C.C=C(C=S)CCCC; ΔE = 15.6 ± 0.6 kcal/mol
2. CSC[C@@]1(C)CC[C@@H]1C; ΔE = 4.5 ± 0.6 kcal/mol